Computed reactions, easiest found (gas phase, electronic energies; reactants and products apart; closed-shell steps only)

Start: C[C@H](P)C/C(Br)=C1\C[C@H]1N
1. C=C(Br)[C@@H]1C[C@H]1N.CC=P; activation energy 165 ± 3 kJ/mol, ΔE 58 ± 3 kJ/mol
2. C=C(Br)[C@H]1C[C@H]1N.C=CP; activation energy 226 ± 3 kJ/mol, ΔE 85 ± 3 kJ/mol

Start: C/C(N)=C(\C)S.C=C(C)OC#N
1. C=C(C)OC(=N)C(C)([S-])C(C)=[NH2+]; activation energy 77 ± 4 kJ/mol, ΔE -55 ± 4 kJ/mol
2. C=C(C)OC(=N)C(C)(S)C(C)=N; activation energy 91 ± 4 kJ/mol, ΔE -99 ± 4 kJ/mol

Start: S=C1C=CO1
1. O=CC=C=S; activation energy 21 ± 1 kJ/mol, ΔE -91 ± 2 kJ/mol
2. C#C.O=C=S; activation energy 187 ± 2 kJ/mol, ΔE -77 ± 2 kJ/mol

Start: NCC1=NOC1
1. C=O.N#CCN; activation energy 157 ± 9 kJ/mol, ΔE -142 ± 2 kJ/mol
2. C=C(CN)N=O; activation energy 160 ± 2 kJ/mol, ΔE 4 ± 2 kJ/mol

Start: C=C(C)C(NOC)C(=N)O
1. C=C(C)C(NOC)C(N)=O; activation energy 146 ± 3 kJ/mol, ΔE -58 ± 3 kJ/mol
2. C=C1C[C@](N)(O)[C@@H]1NOC; activation energy 276 ± 3 kJ/mol, ΔE 71 ± 3 kJ/mol
3. CONC1C(O)=NC1(C)C; activation energy 333 ± 3 kJ/mol, ΔE 27 ± 3 kJ/mol

Start: CC12ON1C=C[SiH2]C2=S
1. CC1=NC=C[SiH2]C(=S)O1; activation energy 101 ± 9 kJ/mol, ΔE -200 ± 3 kJ/mol
2. CC1=NC=C[SiH2]C1=S=O; activation energy 137 ± 9 kJ/mol, ΔE -190 ± 3 kJ/mol
3. CC(=O)C(=S)[SiH2]C1C=N1; activation energy 199 ± 3 kJ/mol, ΔE -56 ± 3 kJ/mol

Start: CC(C)(CBr)C1(C)CC1
1. CC(C)(Br)CC1(C)CC1; activation energy 244 ± 3 kJ/mol, ΔE -9 ± 3 kJ/mol
2. C=C(CC)C(C)(C)CBr; activation energy 326 ± 9 kJ/mol, ΔE -25 ± 3 kJ/mol
3. C=C(C)C1(C)CC1.CBr; activation energy 446 ± 3 kJ/mol, ΔE 97 ± 3 kJ/mol

Start: C[C@H]1C[C@]1(C)C(=N)O
1. C[C@H]1C[C@]1(C)C(N)=O; activation energy 137 ± 2 kJ/mol, ΔE -57 ± 2 kJ/mol
2. CCCC1(C)OC1=N; activation energy 239 ± 2 kJ/mol, ΔE 67 ± 2 kJ/mol
3. CC(C)C1(C)OC1=N; activation energy 255 ± 2 kJ/mol, ΔE 62 ± 2 kJ/mol
4. C[C@H]1C[C@]1(C)C#N.O; activation energy 265 ± 2 kJ/mol, ΔE 34 ± 2 kJ/mol

Start: CC(O)([SiH3])CCl
1. C=C(C)O.[SiH3]Cl; activation energy 196 ± 2 kJ/mol, ΔE -58 ± 2 kJ/mol
2. CC([SiH3])(Cl)CO; activation energy 234 ± 2 kJ/mol, ΔE -1 ± 2 kJ/mol
3. CCC(=O)[SiH3].Cl; activation energy 248 ± 2 kJ/mol, ΔE 38 ± 2 kJ/mol
4. CC1(CCl)O[SiH2]1.[H][H]; activation energy 267 ± 2 kJ/mol, ΔE 90 ± 2 kJ/mol
5. C=C([SiH3])CCl.O; activation energy 283 ± 2 kJ/mol, ΔE 51 ± 2 kJ/mol
6. CC(=[SiH2])CCl.O; activation energy 288 ± 2 kJ/mol, ΔE 121 ± 2 kJ/mol
7. CC(=O)[SiH3].CCl; activation energy 387 ± 2 kJ/mol, ΔE 67 ± 2 kJ/mol
8. C.O=C([SiH3])CCl; activation energy 387 ± 2 kJ/mol, ΔE 60 ± 2 kJ/mol

Start: C=C1C(=C)C1N.CN(C)NC=N
1. C=C1C(N)=C1CC(N)NN(C)C; activation energy 147 ± 4 kJ/mol, ΔE -85 ± 4 kJ/mol
2. CC1=C(CC(=N)NN(C)C)C1N; activation energy 218 ± 4 kJ/mol, ΔE -126 ± 4 kJ/mol

Start: CC1=C=CC[C@H](C)[C@@]1(C)O
1. CC1=C=CCC(C)=C1C.O; activation energy 294 ± 2 kJ/mol, ΔE 51 ± 2 kJ/mol
2. CCCC=C=C(C)C(C)=O; activation energy 321 ± 2 kJ/mol, ΔE -102 ± 2 kJ/mol
3. CC1=C[C@H]2C[C@H](C)[C@]1(O)C2; activation energy 361 ± 2 kJ/mol, ΔE -180 ± 2 kJ/mol
4. C.CC1=C=CCC(C)C1=O; activation energy 376 ± 2 kJ/mol, ΔE 20 ± 2 kJ/mol

Start: C/C(=N\OC#N)C(C)N
1. CC(=N)C(C)=N.N=C=O; activation energy 204 ± 3 kJ/mol, ΔE -190 ± 3 kJ/mol
2. C=C/C(C)=N/OC#N.N; activation energy 290 ± 3 kJ/mol, ΔE 67 ± 3 kJ/mol